Computed reactions, easiest found (gas phase, electronic energies; reactants and products apart; closed-shell steps only)

BrCOC1=C(Br)CC1
→ C=C(Br)C(=C)OCBr: Ea = 153 ± 2 kJ/mol   ΔE = -28 ± 2 kJ/mol  (ring opening)
→ O=C1CCC1(Br)CBr: Ea = 245 ± 9 kJ/mol   ΔE = -106 ± 2 kJ/mol  ([1,3] shift of a group)

CC1C(O)=C1F.O=c1[nH]scc1Cl
→ C[C@H]1C(=O)[C@H]1F.Oc1nscc1Cl: Ea = 11 ± 4 kJ/mol   ΔE = -117 ± 4 kJ/mol
→ C[C@H]1[C@@H](F)[C@]1(O)Oc1nscc1Cl: Ea = 59 ± 4 kJ/mol   ΔE = -225 ± 4 kJ/mol  (addition)
→ C[C@H]1C(=O)[C@]1(F)[C@]1(Cl)CSNC1=O: Ea = 136 ± 4 kJ/mol   ΔE = -177 ± 4 kJ/mol  (addition)

F[C@H]1S[C@@]12OC2=C=S
→ [O-]C(=C=S)C1=[S+]C1F: Ea = 72 ± 9 kJ/mol   ΔE = -47 ± 9 kJ/mol  (ring opening)

C=C1C(N)=CNC1O
→ C=C(C=O)/C(N)=C\N: Ea = 170 ± 2 kJ/mol   ΔE = 28 ± 2 kJ/mol
→ C/C(C=O)=C(\N)C=N: Ea = 189 ± 3 kJ/mol   ΔE = -25 ± 2 kJ/mol
→ C=C1C=NC=C1N.O: Ea = 234 ± 3 kJ/mol   ΔE = 42 ± 2 kJ/mol  (loss of water)
→ CC1=C([NH-])C=[NH+]C1O: Ea = 264 ± 2 kJ/mol   ΔE = 124 ± 9 kJ/mol  ([1,4] hydrogen shift)
→ CC1=C(N)C=NC1O: Ea = 342 ± 2 kJ/mol   ΔE = -25 ± 2 kJ/mol  ([1,5] hydrogen shift)

C=C/C=C\OC.c1coc(C2CS2)c1
→ C=C[C@H]1[C@@H](OC)[C@H]2C=C[C@]1([C@@H]1CS1)O2: Ea = 119 ± 4 kJ/mol   ΔE = -35 ± 4 kJ/mol  ([4+2] cycloaddition)
→ C/C=C/[C@H](OC)c1ccc([C@@H]2CS2)o1: Ea = 304 ± 4 kJ/mol   ΔE = -94 ± 4 kJ/mol  (addition)

CC/C=C(/C)C(C)(F)N(C)O
→ C=NC(C)(F)/C(C)=C\CC.O: Ea = 253 ± 3 kJ/mol   ΔE = -91 ± 3 kJ/mol  (loss of water)
→ C/C=C\C(C)=C(/C)F.CNO: Ea = 276 ± 3 kJ/mol   ΔE = 99 ± 3 kJ/mol
→ C.C/C=C\C(C)=C(\F)N(C)O: Ea = 380 ± 3 kJ/mol   ΔE = 99 ± 3 kJ/mol  (loss of methane)
→ CC/C=C(/C)C(C)(F)[NH+](C)[O-]: Ea = 439 ± 3 kJ/mol   ΔE = 78 ± 3 kJ/mol  ([1,2] hydrogen shift)
→ CC[C@H]1CN(O)[C@](C)(F)[C@H]1C: Ea = 459 ± 3 kJ/mol   ΔE = -80 ± 3 kJ/mol